Isomers, calculated energies in kcal/mol (electronic energies, gas phase; best shapes found; from a machine-learned potential, ±0.4 kcal/mol)

isomer,energy
CC1CC=C=CC(=O)C1,0.0
C=CC#CC(=O)CCC,7.1
C=CC#C/C(O)=C\CC,15.8
C=C=C=C=C(O)CCC,33.2
CCCC(O)=C=C1C=C1,55.9

isomer,energy
CCCN(C)C(=N)C(C)O,0.0
CCC/[N+](C)=C(\CC)N[O-],47.4
C/C=C(/NO)N(C)CCC,50.0
C/C=C(/[N-]O)[NH+](C)CCC,83.0